Easiest reactions found, calculated (gas phase, no zero-point energy; products apart)

Reactant: CC1=NC1C=N
Product: C=C1[N-]C1C=[NH2+]
Reaction energy: 30.1 ± 0.4 kcal/mol
Barrier: 41.8 ± 0.4 kcal/mol

Reactant: CC1=NC1C=N
Product: Cc1ncc[nH]1
Reaction energy: -53.1 ± 0.4 kcal/mol
Barrier: 46.7 ± 0.4 kcal/mol

Reactant: CC1=NC1C=N
Product: CC#[N+][CH-]C=N
Reaction energy: 9.9 ± 0.4 kcal/mol
Barrier: 47.0 ± 2.0 kcal/mol

Reactant: CC1=NC1C=N
Product: CC(=N)C=C=N
Reaction energy: -16.9 ± 0.4 kcal/mol
Barrier: 47.2 ± 2.1 kcal/mol

Reactant: CC1=NC1C=N
Product: CC1=NC/1=C/N
Reaction energy: 15.7 ± 0.4 kcal/mol
Barrier: 70.1 ± 0.5 kcal/mol

Reactant: CC1=NC1C=N
Product: N=CC1CC1=N
Reaction energy: 3.4 ± 0.4 kcal/mol
Barrier: 74.0 ± 2.0 kcal/mol

Reactant: CC1=NC1C=N
Product: C#N.CC1=NC1
Reaction energy: 12.6 ± 0.4 kcal/mol
Barrier: 106.7 ± 2.0 kcal/mol

Reactant: C1=C2CC2OSC1
Product: C=C(C=O)C1CS1
Reaction energy: -43.5 ± 0.5 kcal/mol
Barrier: 24.0 ± 2.1 kcal/mol

Reactant: C1=C2CC2OSC1
Product: C=CC(=C)/C=[O+]\[S-]
Reaction energy: 10.8 ± 0.5 kcal/mol
Barrier: 25.9 ± 2.1 kcal/mol

Reactant: C1=C2CC2OSC1
Product: O=S1CC1C1=CC1
Reaction energy: 15.4 ± 0.5 kcal/mol
Barrier: 26.1 ± 0.5 kcal/mol

Reactant: C1=C2CC2OSC1
Product: C=C1C=CSOC1
Reaction energy: -35.0 ± 0.5 kcal/mol
Barrier: 43.4 ± 2.1 kcal/mol

Reactant: C1=C2CC2OSC1
Product: C1=CCOSCC=1
Reaction energy: -1.8 ± 0.5 kcal/mol
Barrier: 70.6 ± 0.5 kcal/mol